Calculated barriers (gas phase, no zero-point energy; relative to separate molecules; ±3 kJ/mol)

reaction, barrier (kJ/mol)
C/C(O)=C\Cl.O=C=CC(O)Cl -> CC(=O)[C@H](Cl)C(=O)C[C@H](O)Cl | 67
C/C(O)=C\Cl.O=C=CC(O)Cl -> CC(=O)CCl.Cl.O=C=C=CO | 102
C/C(O)=C\Cl.O=C=CC(O)Cl -> CC(=O)[C@H](Cl)[C@H](C=O)[C@H](O)Cl | 201
C/C(O)=C\Cl.O=C=CC(O)Cl -> CC(=O)[C@H](Cl)[C@H](C=O)[C@@H](O)Cl | 209